Calculated reactions (gas phase, no zero-point energy; relative to separate molecules; closed-shell steps only; ±0.9 kcal/mol)

# C=COC.CC(=O)NCOC(C)=O

| product | barrier (kcal/mol) | kind |
|---|---|---|
| COC(C)O/C(C)=N\COC(C)=O | 43 | addition |

---

# C=COC.COC(=O)CC(N)=O

| product | barrier (kcal/mol) | kind |
|---|---|---|
| COC(=O)C(CCC(N)=O)OC | 93 |  |

---

# C=COC.COCCOC(C)=O

| product | barrier (kcal/mol) | kind |
|---|---|---|
| C=C(OCCOC)OC(C)OC | 44 | addition |
| COCCOC(CC(C)=O)OC | 52 |  |

---

# C=COC.CC(=O)OCN(C)C

| product | barrier (kcal/mol) | kind |
|---|---|---|
| C=C(OCCOC)OCN(C)C | 63 | addition |
| COC(COCN(C)C)C(C)=O | 69 |  |